Calculated reactions, lowest barriers found (gas phase, electronic energies; reactants and products apart; closed-shell steps only)

C=CC(O)SSC
→ C=CC(SC)SO: energy change 15 ± 1 kcal/mol, barrier 64 ± 1 kcal/mol
→ CSS/C=C/CO: energy change 3 ± 1 kcal/mol, barrier 68 ± 1 kcal/mol  ([1,3] shift of a group)
→ C=CC(O)=S.CS: energy change 10 ± 1 kcal/mol, barrier 71 ± 2 kcal/mol  (loss of methanethiol)
→ CSS[C@H]1O[C@@H]1C: energy change 9 ± 1 kcal/mol, barrier 72 ± 1 kcal/mol
→ C=CC(O)S.C=S: energy change 33 ± 1 kcal/mol, barrier 76 ± 1 kcal/mol
→ C=C=CSSC.O: energy change 25 ± 1 kcal/mol, barrier 80 ± 1 kcal/mol  (loss of water)
CON1C=CO1.O/C=C/C(O)=S
→ CON1O[C@H]2SC(O)=C[C@@H](O)[C@H]21: energy change -33 ± 1 kcal/mol, barrier 11 ± 1 kcal/mol  ([4+2] cycloaddition)
→ CON1OC=C1C(O)/C=C(/O)S: energy change -3 ± 1 kcal/mol, barrier 49 ± 1 kcal/mol  (addition)
→ O/C(S)=C/C(O)CON1C=CO1: energy change -3 ± 1 kcal/mol, barrier 54 ± 1 kcal/mol  (addition)